Lowest calculated barriers found (gas phase, no zero-point energy; reactants and products apart; machine-learned potential, ±0.8 kcal/mol)

**C/C(S)=C(\C)C(=O)CP(C)N**

| product | barrier (kcal/mol) | reaction energy (kcal/mol) | kind |
|---|---|---|---|
| CC(=S)/C(C)=C(\O)CP(C)N | 2.5 | -1.9 | [1,5] hydrogen shift |
| C.CC(=C=S)C(=O)CP(C)N | 99.9 | 19.3 | loss of methane |

**CC(Br)CS.CC1=C(CS)N1**

| product | barrier (kcal/mol) | reaction energy (kcal/mol) | kind |
|---|---|---|---|
| CC(Br)CS.CC1N=C1CS | 13.7 | -29.8 |  |

**CC#C[Si]1(N)CCC1=S**

| product | barrier (kcal/mol) | reaction energy (kcal/mol) | kind |
|---|---|---|---|
| C=C=C1[C@]2(S)CC[Si@]12N | 45.0 | 30.1 |  |
| CC#C[Si](=N)CCC=S | 71.8 | 28.2 |  |
| C=C=C=[Si](N)C(=S)CC | 72.0 | 28.6 |  |
| CC#C[Si](=N)C(=S)CC | 72.6 | 25.2 |  |

**C/C(S)=C(\N)O.CC(=N)/N=C\O**

| product | barrier (kcal/mol) | reaction energy (kcal/mol) | kind |
|---|---|---|---|
| C=C(S)[C@](N)(O)[C@@](C)(N)/N=C\O | 41.4 | -5.2 | addition |